Calculated relative energies of isomers, kJ/mol (electronic energies, gas phase; best shapes found; ±3 kJ/mol)

C=C([C@H](C)S)[C@](C)(O)CCC  0
C=C(CCS)C(C)(O)CCC  6
CCC[C@]1(C)O[C@@]1(C)CCS  32

---

C=N/C(C[SiH3])=N/C(C)C  0
C=N/C(C)=N/C(C)C[SiH3]  7
CC(C)N1CN=C1C[SiH3]  30

---

C=C/C(=C/C=O)SC  0
C=CC1C=CO[S+]1[CH2-]  171
C=CC=C=COSC  174
C#CC(C=C)S(C)=O  175
[CH-]=C=C(C=C)[S+](C)O  259
C#CC(C=C)[S+]([CH2-])O  303

---

B/C=C(\S)C=C=C1CC1=C  0
B/C=C(\S)C#CC1=C(C)C1  10
CC1=C(C#CC23C[BH-]2[SH+]3)C1  53